Lowest calculated barriers found (gas phase, electronic energies; relative to separate molecules; products apart, ions in contact; ±0.02 eV)

{
  "reactant": "O=C=NCCO.O=CC1COC1",
  "reactions_ev": [
    {
      "product": "O=C=NCCOC(O)C1COC1",
      "barrier": 1.48,
      "reaction_energy": -0.61,
      "type": "addition"
    },
    {
      "product": "O=C(/N=C\\CO)OCC1COC1",
      "barrier": 1.7,
      "reaction_energy": -0.41,
      "type": "addition"
    },
    {
      "product": "O=C(/N=C\\CO)C(O)C1COC1",
      "barrier": 1.96,
      "reaction_energy": -0.13,
      "type": "addition"
    }
  ]
}

---

{
  "reactant": "CC(C)(CN)/C(F)=C(\\F)Cl",
  "reactions_ev": [
    {
      "product": "CC1(C)CNC(Cl)=C1F.F",
      "barrier": 2.03,
      "reaction_energy": -0.25,
      "type": "loss of hydrogen fluoride"
    },
    {
      "product": "C=N.CC(C)=C(F)C(F)Cl",
      "barrier": 2.19,
      "reaction_energy": 0.7
    },
    {
      "product": "C=N.CC(C)/C(F)=C(\\F)Cl",
      "barrier": 4.41,
      "reaction_energy": 0.92
    }
  ]
}

---

{
  "reactant": "CC([O-])(O)CCCl",
  "reactions_ev": [
    {
      "product": "CC1(O)CCO1.[Cl-]",
      "barrier": 0.61,
      "reaction_energy": -0.42,
      "type": "loss of chloride"
    },
    {
      "product": "C=C.CC(=O)O.[Cl-]",
      "barrier": 0.79,
      "reaction_energy": -0.97
    },
    {
      "product": "CC(O)(O)C[CH-]Cl",
      "barrier": 1.12,
      "reaction_energy": 1.09,
      "type": "[1,4] hydrogen shift"
    },
    {
      "product": "C.O=C([O-])CCCl",
      "barrier": 1.77,
      "reaction_energy": -1.04,
      "type": "loss of methane"
    },
    {
      "product": "[CH2-]C(O)(O)CCCl",
      "barrier": 2.02,
      "reaction_energy": 1.35,
      "type": "[1,3] hydrogen shift"
    },
    {
      "product": "C=CC(C)(O)O.[Cl-]",
      "barrier": 2.02,
      "reaction_energy": -0.83,
      "type": "loss of chloride"
    }
  ]
}

---

{
  "reactant": "O=C1O[C@H](F)[C@@H]1Br",
  "reactions_ev": [
    {
      "product": "F/C=C\\Br.O=C=O",
      "barrier": 1.96,
      "reaction_energy": -0.45,
      "type": "retro-[2+2] cycloaddition"
    },
    {
      "product": "O=C=CBr.O=CF",
      "barrier": 2.0,
      "reaction_energy": 0.96,
      "type": "retro-[2+2] cycloaddition"
    },
    {
      "product": "O=C1O[C@@H]1[C@H](F)Br",
      "barrier": 2.65,
      "reaction_energy": 0.99
    }
  ]
}